Isomers by computed energy, kJ/mol (electronic energies, gas phase; best shapes found; ±3 kJ/mol)

isomer,energy
CCC(C)P(O)[SiH2]OC=O,0
CC[C@]1(C)[C@H](O)O[SiH2]P1O,2
CCC(C)(C=O)P(O)[SiH2]O,21
C/C=C(\C)C(O)O[SiH2]PO,109
CC[C@]1(C)[C@H](O)O[SiH-]P1[OH2+],283

isomer,energy
CC1(C(=O)SCP)OC1=O,0
Cc1c(SCP)ooc1=O,139
C[C@H]1C(=O)OO[C@]12PCS2,144